Computed barriers and reaction energies (gas phase, electronic energies; reactants and products apart; closed-shell steps only)

C[SiH:1]1NCCC(=[O:3])[CH2:2]1>>C[SiH:1]1NCCC(=[CH2:2])[O:3]1
broken Si1–C2; formed Si1–O3
barrier 1.63 ± 0.03 eV   ΔE -0.47 ± 0.02 eV

C[SiH]1CC(=[O:1])[CH2:2][CH2:3][NH:4]1>>C[SiH](CC([OH:1])=[CH2:2])[N:4]=[CH2:3]
broken C2–C3, N4–H5; formed O1–H5
barrier 2.47 ± 0.02 eV   ΔE 1.35 ± 0.02 eV

C[SiH]1CC(=O)[CH2:1]C[NH:2]1>>C[SiH]1CC([O-])=[CH:1]C[NH2+:2]1
broken C1–H3; formed N2–H3
barrier 2.63 ± 0.02 eV   ΔE 1.95 ± 0.02 eV

C[SiH:1]1NCC[C:3](=O)[CH2:2]1>>C[Si:1](NCC[CH:3]=O)=[CH2:2]
broken Si1–H4, C2–C3; formed C3–H4
barrier 3.12 ± 0.03 eV   ΔE 1.81 ± 0.02 eV

C[SiH]1CC(=O)[CH2:1][CH2:2][NH:3]1>>C[SiH](CC(=O)[CH3:1])[N:3]=[CH2:2]
broken C1–C2, N3–H4; formed C1–H4
barrier 4.43 ± 0.02 eV   ΔE 0.80 ± 0.02 eV

C(C1=C([NH2:2])CCCO1)#[CH:1]>>C(=C1OCCCC1=[NH:2])=[CH2:1]
broken N2–H3; formed C1–H3
barrier 1.88 ± 0.03 eV   ΔE 0.18 ± 0.03 eV

C(/[CH3:1])=[N:2]/N1CS1.CP1O[C:4]1=[CH2:3]>>CP1O[C:4]1([N:2](C=[CH2:1])N1CS1)[CH3:3]
broken C1–H5; formed N2–C4, H5–C3
barrier 1.73 ± 0.04 eV   ΔE -0.80 ± 0.03 eV

C(/[CH3:1])=[N:2]/N1CS1.CP1O[C:4]1=[CH2:3]>>CP1O[CH:4]1[CH2:3][N:2](C=[CH2:1])N1CS1
broken C1–H5; formed N2–C3, H5–C4
barrier 2.01 ± 0.03 eV   ΔE -0.66 ± 0.03 eV

N=CCC([OH:1])=[S:2]>>N=CCC(=[O:1])[SH:2]
broken O1–H3; formed S2–H3
barrier 1.36 ± 0.02 eV   ΔE -0.07 ± 0.02 eV

S=[C:3]([CH2:2]C=[NH:1])[OH:4]>>C([NH2:1])=[CH2:2].S=[C:3]=[O:4]
broken C2–C3, O4–H5; formed N1–H5
barrier 1.71 ± 0.02 eV   ΔE -0.32 ± 0.02 eV

OC([CH2:3][CH:2]=[NH:1])=[S:4]>>OC(=[CH2:3])[SH:4].[N:1]#[CH:2]
broken N1–H5, C2–C3; formed S4–H5
barrier 1.81 ± 0.02 eV   ΔE 1.04 ± 0.02 eV

OC(=S)[CH2:2]C=[NH:1]>>OC(=S)/[CH:2]=C/[NH2:1]
broken C2–H3; formed N1–H3
barrier 3.65 ± 0.02 eV   ΔE -0.33 ± 0.02 eV

CC(N)[C:1]#C[CH2:2][OH:3]>>CC(N)[C:1](=C=[CH2:2])[OH:3]
broken C2–O3; formed C1–O3
barrier 2.88 ± 0.02 eV   ΔE -0.24 ± 0.02 eV

C[CH:1]([NH2:2])[C:3]#CCO>>C[CH:1]=[NH:2].OCC#[CH:3]
broken C1–C3, N2–H4; formed C3–H4
barrier 3.11 ± 0.02 eV   ΔE 0.91 ± 0.02 eV

C[CH:1](N)C#C[CH2:2][OH:3]>>C[C:1](N)=C=C=[CH2:2].[OH2:3]
broken C1–H4, C2–O3; formed O3–H4
barrier 3.11 ± 0.02 eV   ΔE 0.44 ± 0.02 eV

CC(N)[C:1]#[C:2]C[OH:3]>>CC(N)/[CH:1]=[C:2]1\C[O:3]1
broken O3–H4; formed C1–H4, C2–O3
barrier 3.42 ± 0.02 eV   ΔE 0.25 ± 0.02 eV

CC(N)C#[C:1][CH2:2][OH:3]>>CC(N)C#[CH:1].[CH2:2]=[O:3]
broken C1–C2, O3–H4; formed C1–H4
barrier 3.92 ± 0.02 eV   ΔE 0.86 ± 0.02 eV

CC(C)[C:1]#C[NH2:2].N/[C:3](CS)=[CH:4]\Cl>>CC(C)[C:1](=C=[NH:2])[C:3](N)(CS)[CH2:4]Cl
broken N2–H5; formed C1–C3, H5–C4
barrier 1.40 ± 0.04 eV   ΔE -1.19 ± 0.04 eV

C[CH:1](C)C#[C:2]N.N/[C:3](CS)=[CH:4]\Cl>>C[C:1](C)=C=[C:2](N)[C@@H:4](Cl)[C@H:3](N)CS
broken C1–H5; formed C2–C4, H5–C3
barrier 1.44 ± 0.04 eV   ΔE -1.12 ± 0.04 eV

CC(C)[C:1]#[C:2]N.N/C(CS)=[CH:3]\Cl>>CC(C)/[CH:1]=[C:2](N)/[C:3](Cl)=C(/N)CS
broken C3–H4; formed C1–H4, C2–C3
barrier 2.71 ± 0.04 eV   ΔE -1.91 ± 0.04 eV

C#C/C(C)=[CH:1]/[CH2:2][OH:3]>>C#CC(C)=[CH2:1].[CH2:2]=[O:3]
broken C1–C2, O3–H4; formed C1–H4
barrier 3.09 ± 0.09 eV   ΔE 0.79 ± 0.01 eV

C#C/C(=C/[CH2:2][OH:3])[CH3:1]>>C#CC(C=[CH2:2])=[CH2:1].[OH2:3]
broken C1–H4, C2–O3; formed O3–H4
barrier 3.35 ± 0.01 eV   ΔE 0.39 ± 0.01 eV

C/C(C#[CH:1])=[CH:2]\C[OH:3]>>CC(=C=[CH2:1])[CH:2]1C[O:3]1
broken O3–H4; formed C1–H4, C2–O3
barrier 3.35 ± 0.02 eV   ΔE 0.42 ± 0.01 eV

C/C(C#[CH:1])=C\[CH2:2][OH:3]>>CC(=C=[CH:1][OH:3])C=[CH2:2]
broken C2–O3; formed C1–O3
barrier 4.02 ± 0.01 eV   ΔE -0.19 ± 0.01 eV

C[C:1](C(N)=S)=[S:2].C[NH:3]OCN>>C[CH:1](C(N)=S)[S:2][N:3](C)OCN
broken N3–H4; formed C1–H4, S2–N3
barrier 1.64 ± 0.03 eV   ΔE -0.42 ± 0.03 eV

C[C:1](C(N)=S)=[S:2].C[NH:3]OCN>>C[C:1](C(N)=S)([SH:2])[N:3](C)OCN
broken N3–H4; formed C1–N3, S2–H4
barrier 2.59 ± 0.03 eV   ΔE -0.66 ± 0.03 eV